Computed reactions, easiest found (electronic energies, gas phase; from a machine-learned potential, ±4 kJ/mol)

# O=C(CCC(=O)C(F)F)B(O)O

| product | barrier (kJ/mol) | reaction energy (kJ/mol) |
|---|---|---|
| OB(O)C1(O)CC=C(C(F)F)O1 | 166 | +15 |
| OB(O)C1(O)CCC(=C(F)F)O1 | 218 | +46 |
| O=C(C/C=C(/O)B(O)O)C(F)F | 275 | +16 |
| O=C(C/C=C(\O)C(F)F)B(O)O | 343 | +14 |
| O=C1CCC(O)(B(O)O)C1(F)F | 383 | -29 |